Isomers by computed energy, kJ/mol (gas phase, electronic energies; best shapes found)

isomer,energy
C=N[C@@H]1[C@@H]2C=CO[C@]12N=C,0
CN1CN=C2C=C=COC21,84 ± 3
C=NC1C=C=CO/C1=N\C,112 ± 3

isomer,energy
B/C(C)=C(\C)CN,0
BC(=C)C(C)CN,1 ± 2
B/C(C)=C\CCN,3 ± 2
B[C@@]1(C)C[C@H]1CN,25 ± 2
B=C(C)C(C)CN,85 ± 2
B=C(C)CCCN,89 ± 2

isomer,energy
CCN1CCOC1=O,0
O=C1CCNCCO1,57 ± 2
O=C1CCN1CCO,82 ± 2
OC1CCN=CCO1,140 ± 2
OC12CCN1CCO2,141 ± 2
C=NCCOC(=C)O,194 ± 2

isomer,energy
C/C(=C\C(O)=N/S)OSN,0
C/C(=C\C(O)=[NH+]/[S-])OSN,35 ± 9
C/C(=C\C(O)N=S)OSN,118 ± 9

isomer,energy
C[C@@H]1C=C2COC[C@H]2[Si@H]1F,0
CC1=CC(CO)=C(C)[SiH]1F,6 ± 3
C=C1C(CO)=C[C@@H](C)[Si@@H]1F,10 ± 3

isomer,energy
OCC1(C(O)=S)CC=NN1,0
CC1(C(O)=S)COC=NN1,12 ± 3
O=C(S)[C@@]12CO[C@@H](C1)NN2,31 ± 3
OC(=S)[C@@]12CO[C@@H](C1)NN2,37 ± 3
OC(=S)[C@@]12[CH-]O[C@@H](C1)N[NH2+]2,330 ± 3

isomer,energy
C=CC1SC1(C)C,0
C=C(C)/C(S)=C/C,7 ± 2
C=C/C=C(/C)CS,11 ± 2
C=CC(S)C(=C)C,33 ± 2
C[C@@]12CC[C@@H]1[C@@H]2S,73 ± 2

isomer,energy
CCC[C@@H]1C[C@H](C)C1=S,0
CCCC1=C(S)C(C)C1,19 ± 3
CCCC1CC(C)=C1S,24 ± 3

isomer,energy
C=CC(C)(N)C(C)=O,0
C=C[C@@]1(C)N[C@]1(C)O,78 ± 2
C=[C-]C(C)([NH3+])C(C)=O,260 ± 2

isomer,energy
C#CB(C=C)/C(=C\C)CO,0
C#CB1CCC1(C=C)CO,45 ± 3
C=CC12CCB=C1COC2,94 ± 3
OC/C1=C/CC=C=BCC1,98 ± 3
C#CBCCC(=C=C)CO,99 ± 3
C=C=BCC/C(C=C)=C/O,100 ± 3
C#CB=CC/C(=C\C)CO,119 ± 3
OC/C1=C\CC=C=BCC1,130 ± 3